Computed reactions, easiest found (gas phase, electronic energies; ±0.5 kcal/mol)

reaction, barrier, reaction energy (kcal/mol)
C#CCC(/C=C/C(C)C)OC=C >> C#CC/C=C/C(CC=O)C(C)C  31.0  -13.6